Isomers, calculated energies in kcal/mol (gas phase, electronic energies; best shapes found; ±0.6 kcal/mol)

| isomer | energy |
|---|---|
| CC(=S)C(N)C(=O)C=O | 0.0 |
| C=C1SOCC(=O)C1N | 8.0 |
| C=C1SOC=C(O)C1N | 20.6 |
| C=C1SOC[C@]2(O)N[C@H]12 | 25.3 |
| C=C(C=N)SOC[C]O | 76.1 |

| isomer | energy |
|---|---|
| C=CCC(=N)C(=O)Cl | 0.0 |
| N=C1CC=COC1Cl | 1.9 |
| N#CC/C=C\OCCl | 10.7 |
| N=C1C[C@H](C=O)[C@H]1Cl | 10.8 |
| C/C=C\OC(Cl)C#N | 16.9 |

| isomer | energy |
|---|---|
| C=NC(=C)C=C=NC=O | 0.0 |
| C=C=CC1=NCN1C=O | 1.8 |
| C=C1C=C(/N=C\[O-])[N+]1=C | 9.5 |
| C#CN(C=O)CN=C=C | 17.4 |
| C=C1C=C2N(C=O)CN12 | 37.0 |

| isomer | energy |
|---|---|
| CC1=CC(C)OB1 | 0.0 |
| C=C/C=C(/C)BO | 10.3 |
| C[C@H]1BO[C@@H]2C[C@H]12 | 18.8 |